Computed activation energies (gas phase, no zero-point energy; closed-shell steps only; machine-learned potential)

reactant: C[CH:1]([NH2:2])[O:3]/C=[CH:4]/N
product: C[CH:1]=[NH:2].N[CH2:4]C=[O:3]
bonds: broken C1–O3, N2–H5; formed C4–H5
barrier: 1.64 ± 0.02 eV

reactant: C[CH:1]([NH2:2])[O:3]/C=C/N
product: C[CH:1]=[NH:2].N/C=C/[OH:3]
bonds: broken C1–O3, N2–H4; formed O3–H4
barrier: 2.06 ± 0.02 eV

reactant: C[CH:1]([NH2:2])[O:3]/[CH:4]=C/N
product: C[CH:1]=[O:3].N/C=[CH:4]/[NH2:2]
bonds: broken C1–N2, O3–C4; formed N2–C4
barrier: 2.89 ± 0.02 eV

---

reactant: CC#CC[CH:1]1N=[CH:2]1
product: CC#CC[CH2:1][N+]#[C-:2]
bonds: broken C1–C2, C2–H3; formed C1–H3
barrier: 1.81 ± 0.02 eV

reactant: CC#CC[CH:1]1[CH:2]=[N:3]1
product: CC#CC[CH2:1][C:2]#[N:3]
bonds: broken C1–N3, C2–H4; formed C1–H4
barrier: 1.93 ± 0.09 eV

reactant: C[C:1]#C[CH2:2][CH:3]1C=[N:4]1
product: C[C:1](=C=[CH2:2])[N:4]1C=[CH:3]1
bonds: broken C2–C3; formed C1–N4
barrier: 2.30 ± 0.02 eV

reactant: CC#C[CH2:1][CH:2]1[CH:3]=[N:4]1
product: CC#C[CH:1]=[CH2:2].[CH:3]#[N:4]
bonds: broken C1–H5, C2–C3, C2–N4; formed C2–H5
barrier: 2.82 ± 0.02 eV

---

reactant: CNC(/C=[CH:1]/NC)=C(\C)[SH:2]
product: CN/C(=C/[CH2:1]NC)C(C)=[S:2]
bonds: broken S2–H3; formed C1–H3
barrier: 1.33 ± 0.03 eV

reactant: CN/[CH:1]=[CH:2]/[C:3](NC)=C(/C)[SH:4]
product: CN[C@@H:1]1[CH2:2][C@@:3]1(NC)C(C)=[S:4]
bonds: broken S4–H5; formed C1–C3, C2–H5
barrier: 1.46 ± 0.03 eV

reactant: CN/C=C/C([NH:1]C)=[C:2](/C)S
product: CN/C=C/C(=[N:1]\C)[CH:2](C)S
bonds: broken N1–H3; formed C2–H3
barrier: 2.36 ± 0.03 eV

reactant: CN/C=C/C(NC)=[C:1](/[CH3:2])[SH:3]
product: CN/C=C/C(NC)=[C:1]=[S:3].[CH4:2]
bonds: broken C1–C2, S3–H4; formed C2–H4
barrier: 4.60 ± 0.03 eV

---

reactant: CC(N)=C=C(C)[CH:2]([O:1]C)[NH:3]S
product: CC(N)=C=C(C)/[CH:2]=[N:3]\S.C[OH:1]
bonds: broken O1–C2, N3–H4; formed O1–H4
barrier: 2.57 ± 0.03 eV

reactant: CO[CH:1]([NH:2]S)[C:3](C)=C=C(C)N
product: CC(N)=C=[CH:3]C.CO/[CH:1]=[N:2]\S
bonds: broken C1–C3, N2–H4; formed C3–H4
barrier: 3.96 ± 0.03 eV